Lowest calculated barriers found (electronic energies, gas phase; reactants and products apart; closed-shell steps only)

**CCC1(F)CCCC1(O)O**

| product | barrier (kJ/mol) | reaction energy (kJ/mol) | kind |
|---|---|---|---|
| CCC1(F)CCCC1=O.O | 186 ± 3 | 41 ± 3 | loss of water |
| C/C=C1\CCCC1(O)O.F | 250 ± 3 | 64 ± 3 | loss of hydrogen fluoride |
| CCCC(F)(CC)C(=O)O | 319 ± 3 | -23 ± 3 |  |


**C=CC(C)N1OS1.NC1CSCO1**

| product | barrier (kJ/mol) | reaction energy (kJ/mol) | kind |
|---|---|---|---|
| C[C@@H](N[C@H]1CSCO1)[C@@H](C)N1OS1 | 231 ± 4 | -84 ± 4 | addition |
| C[C@H](CC[C@@H]1SCO[C@H]1N)N1OS1 | 355 ± 4 | -103 ± 4 | addition |


**C=CC(C)(N)N([SiH3])C#CS**

| product | barrier (kJ/mol) | reaction energy (kJ/mol) | kind |
|---|---|---|---|
| C/C(N)=C/CC(S)=C=N[SiH3] | 107 ± 3 | -95 ± 3 | [3,3] sigmatropic shift |
| C=CC(C)=N.[SiH3]N=C=CS | 119 ± 3 | 1 ± 3 |  |
| C=CC(=C)N.[SiH3]N=C=CS | 152 ± 3 | 13 ± 3 |  |
| C=C=C(C)N.[SiH3]N=C=CS | 198 ± 3 | 79 ± 3 |  |


**N[C@H]1N2O[C@@]12O**

| product | barrier (kJ/mol) | reaction energy (kJ/mol) | kind |
|---|---|---|---|
| N/C=N/C(=O)O | 41 ± 2 | -423 ± 2 |  |
| N/C=C(/O)N=O | 90 ± 9 | -126 ± 2 |  |